Computed reactions, easiest found (gas phase, electronic energies; reactants and products apart; closed-shell steps only; from a machine-learned potential)

From O=C=NCCCO

| product | barrier (eV) | reaction energy (eV) | kind |
|---|---|---|---|
| O=C1NCCCO1 | 2.62 ± 0.02 | -0.65 ± 0.02 |  |
| C=CCO.N#CO | 2.67 ± 0.02 | 1.86 ± 0.02 |  |
| C=CO.C=NC=O | 2.94 ± 0.02 | 1.78 ± 0.02 |  |
| C=CCO.N=C=O | 3.31 ± 0.02 | 0.79 ± 0.02 | loss of isocyanic acid |
| O=C/N=C/CCO | 3.52 ± 0.02 | 0.68 ± 0.02 | [1,3] hydrogen shift |
| OC1=NCCC1O | 3.56 ± 0.02 | -0.01 ± 0.02 |  |
| C=O.CCN=C=O | 4.11 ± 0.02 | 0.78 ± 0.02 | loss of formaldehyde |

From C=CC=C.COCCN=C=O

| product | barrier (eV) | reaction energy (eV) | kind |
|---|---|---|---|
| COCCN1CC=CCC1=O | 1.74 ± 0.03 | -1.41 ± 0.03 | [4+2] cycloaddition |
| C=CCCC(=O)/N=C/COC | 1.76 ± 0.03 | -0.36 ± 0.03 | addition |
| C=C=CCN(C=O)CCOC | 3.12 ± 0.03 | 0.20 ± 0.03 | addition |
| C=CC(=C)C(=O)NCCOC | 3.92 ± 0.03 | -0.78 ± 0.03 | addition |

From C=CC=C.CS(=O)(=O)CN=C=O

| product | barrier (eV) | reaction energy (eV) | kind |
|---|---|---|---|
| C=CCCC(=O)/N=C\S(C)(=O)=O | 1.77 ± 0.04 | -0.26 ± 0.04 | addition |
| C=CC(C)OS(=C)(=O)CN=C=O | 2.82 ± 0.04 | 1.36 ± 0.04 | addition |
| C=C/C=C\S(C)(=O)(O)CN=C=O | 3.49 ± 0.04 | 2.36 ± 0.04 | addition |
| C=CC1CO1.CS(=O)CN=C=O | 4.23 ± 0.05 | 1.19 ± 0.04 |  |
| C=CC1CO[SH](C)(=O)C1N=C=O | 5.09 ± 0.04 | 1.77 ± 0.04 |  |

From C=CC=C.O=C=NCCCl

| product | barrier (eV) | reaction energy (eV) | kind |
|---|---|---|---|
| C=CC(C)C(=O)/N=C\CCl | 1.73 ± 0.03 | -0.39 ± 0.03 | addition |
| ClCC/N=C1\CC=CCO1 | 2.12 ± 0.03 | -0.31 ± 0.03 | [4+2] cycloaddition |

From C=CC=C.O=C=NCCO

| product | barrier (eV) | reaction energy (eV) | kind |
|---|---|---|---|
| O=C1CC=CCN1CCO | 1.77 ± 0.03 | -1.41 ± 0.03 | [4+2] cycloaddition |

From C=CC=C.O=C=NCCC(=O)O

| product | barrier (eV) | reaction energy (eV) | kind |
|---|---|---|---|
| O=C(O)CCN1CC=CCC1=O | 1.86 ± 0.04 | -1.46 ± 0.04 | [4+2] cycloaddition |
| C=C=CCOC(O)CCN=C=O | 3.10 ± 0.04 | 1.23 ± 0.04 | addition |

From C=CC=C.O=C=NCCF

| product | barrier (eV) | reaction energy (eV) | kind |
|---|---|---|---|
| C=CCCC(=O)/N=C/CF | 1.67 ± 0.03 | -0.37 ± 0.03 | addition |
| O=C1CC=CCN1CCF | 1.73 ± 0.03 | -1.45 ± 0.03 | [4+2] cycloaddition |
| C=CC(C)C(=O)/N=C\CF | 1.74 ± 0.03 | -0.35 ± 0.03 | addition |
| FCC/N=C1\CC=CCO1 | 1.86 ± 0.03 | -0.30 ± 0.03 | [4+2] cycloaddition |
| C=C=CC/C(O)=N\CCF | 2.56 ± 0.03 | 0.36 ± 0.03 | addition |

From C=CC=C.CCCN=C=O

| product | barrier (eV) | reaction energy (eV) | kind |
|---|---|---|---|
| C=CC(C)C(=O)/N=C/CC | 1.72 ± 0.03 | -0.51 ± 0.03 | addition |
| CCCN1CC=CCC1=O | 1.72 ± 0.03 | -1.39 ± 0.03 | [4+2] cycloaddition |
| C/C=C\CCCCN=C=O | 2.54 ± 0.09 | -0.87 ± 0.03 | addition |
| C=C=CC/C(O)=N\CCC | 2.55 ± 0.03 | 0.39 ± 0.03 | addition |
| C=CC(=C)/C(O)=N\CCC | 3.17 ± 0.03 | -0.17 ± 0.03 | addition |

From C=C/C=C\OC.O=C=NCCl

| product | barrier (eV) | reaction energy (eV) | kind |
|---|---|---|---|
| COC1C=CC/C(=N\CCl)O1 | 1.22 ± 0.03 | -0.62 ± 0.03 | [4+2] cycloaddition |
| CO/C=C\CCC(=O)/N=C\Cl | 1.36 ± 0.03 | -0.59 ± 0.03 | addition |
| COC1C=CCC(=O)N1CCl | 1.55 ± 0.03 | -1.62 ± 0.03 | [4+2] cycloaddition |
| COC(Cl)/C=C/CCN=C=O | 2.65 ± 0.03 | -1.09 ± 0.03 |  |
| C=CC[C@@H](OC)[C@@H](Cl)N=C=O | 3.33 ± 0.03 | -0.88 ± 0.03 | addition |

From C=C/C=C\OC.O=C=NCCC(=O)O

| product | barrier (eV) | reaction energy (eV) | kind |
|---|---|---|---|
| CO/C=C\CCC(=O)/N=C/CC(=O)O | 1.64 ± 0.04 | -0.41 ± 0.04 | addition |

From C=C/C=C\OC.CN=C=O

| product | barrier (eV) | reaction energy (eV) | kind |
|---|---|---|---|
| COC1C=CCC(=O)N1C | 1.54 ± 0.03 | -1.41 ± 0.03 | [4+2] cycloaddition |

From C=C/C=C/OC.O=C=NCCCl

| product | barrier (eV) | reaction energy (eV) | kind |
|---|---|---|---|
| C=CC(COC)C(=O)/N=C\CCl | 1.95 ± 0.04 | -0.12 ± 0.04 | addition |